Computed reactions and their energies (gas phase, electronic energies; products apart; ±0.03 eV)

reactant: CC[O:1][C:2]1([SH:3])CNC1=S
product: CC[OH:1].S=C1NC[C:2]1=[S:3]
bonds: broken O1-C2, S3-H4; formed O1-H4
reaction energy: 0.86 eV

reactant: CCOC1([SH:1])C[NH:2][C:3]1=S
product: CCO[C@@]12C[NH2+:2][C@:3]1([S-])[S:1]2
bonds: broken S1-H4; formed S1-C3, N2-H4
reaction energy: 1.48 eV

reactant: CCO[C:1]1(S)C(=S)N[CH2:2]1
product: CCO/[C:1](S)=C(\[S-])[NH+]=[CH2:2]
bonds: broken C1-C2
reaction energy: 1.48 eV

reactant: CCOC1(S)C[NH:1]C1=[S:2]
product: CCOC1(S)C[N:1]=C1[SH:2]
bonds: broken N1-H3; formed S2-H3
reaction energy: 0.61 eV

reactant: CCO[C:1]1(S)[CH2:2][NH:3][C:4]1=S
product: CCO[C:1](S)=[CH2:2].S=[C:4]=[NH:3]
bonds: broken C1-C4, C2-N3
reaction energy: 0.35 eV

reactant: C[CH2:1][O:2][C:3]1(S)CNC1=[S:4]
product: C[CH:1]=[O:2].S[C:3]1=C([SH:4])NC1
bonds: broken C1-H5, O2-C3; formed S4-H5
reaction energy: 1.24 eV